[R]C1CC1: calculated barriers for 10 substituents R (electronic energies, gas phase; closed-shell steps only; lowest routes found)

R = 4-chlorophenyl: Clc1ccc(C2CC2)cc1 → C=CCc1ccc(Cl)cc1

barrier, reaction energy (kJ/mol)
R = 2-thienyl, 252 ± 9, -21 ± 2
R = vinyl, 262 ± 8, -18 ± 1
R = 4-chlorophenyl, 262 ± 9, -20 ± 3
R = 4-cyanophenyl, 263 ± 9, -19 ± 3
R = 4-(trifluoromethyl)phenyl, 265 ± 9, -19 ± 4
R = acetyl, 265 ± 8, -8 ± 1
R = 4-pyridyl, 265 ± 9, -18 ± 3
R = allyl, 269 ± 9, -23 ± 1
R = amino, 281 ± 1, -19 ± 1
R = methoxy, 289 ± 1, -23 ± 1